Calculated reactions, lowest barriers found (electronic energies, gas phase; products apart)

Reactions of CC[C@@H]1C[C@@](C)(Cl)[C@@H]1C
  CCC1CC(C)=C1C.Cl   energy change 19.4 ± 0.6 kcal/mol   barrier 51.7 ± 0.6 kcal/mol  (loss of hydrogen chloride)
  C/C=C\CC.C=C(C)Cl   energy change 23.4 ± 0.6 kcal/mol   barrier 64.4 ± 2.1 kcal/mol  (retro-[2+2] cycloaddition)